Loss of ethanol: 5 computed examples (electronic energies, gas phase; products apart; closed-shell steps only; from a machine-learned potential)

(reaction energy; kcal/mol)
CC/C=C(/CF)OCC → CCC=C=CF.CCO: 32.7 ± 0.6
CCOC(P)(CC)PNC → CC/C(P)=P\NC.CCO: 6.4 ± 0.8
CCOC1(C)OCP1 → CC1=PCO1.CCO: 11.8 ± 0.6
CCOCC(O)=C(O)O → C=C(O)C(=O)O.CCO: -13.5 ± 0.4
CCOC(P)(CC)PNC → CCC(=P)PNC.CCO: 8.9 ± 0.7